Easiest reactions found, calculated (electronic energies, gas phase; products apart; closed-shell steps only; machine-learned potential)

reaction, reaction energy, barrier (kcal/mol)
C=C=C1C(=C)C(CCC)C1=C>>C=C=C1C(=C)[C@]2(CCC)C[C@H]12  8.2 ± 0.5  69.2 ± 0.7
CCOCC(O)CO>>C=C.OCC(O)CO  19.6 ± 0.3  73.0 ± 0.3
CCOCC(O)CO>>C=C(O)COCC.O  9.6 ± 0.3  77.8 ± 0.3
CCOCC(O)CO>>CCOC/C=C\O.O  10.3 ± 0.3  78.0 ± 0.3
CCOCC(O)CO>>CCO/C=C/CO.O  12.8 ± 0.3  78.1 ± 0.3
CCOCC(O)CO>>CCOC/C=C/O.O  13.9 ± 0.3  80.1 ± 0.3
CCOCC(O)CO>>CCOC(CO)CO  2.2 ± 0.3  84.3 ± 0.4
CCOCC(O)CO>>CCOCC(O)C=O.[H][H]  27.0 ± 0.3  88.3 ± 0.4
CCOCC(O)CO>>C=O.CCOCCO  23.4 ± 0.3  106.5 ± 0.3
CCOCC(O)CO>>CCOCCC(O)O  -6.0 ± 0.3  108.4 ± 0.3
O=C=C1CCNCN1>>C=NCCC(=N)C=O  -0.8 ± 0.6  52.4 ± 0.6
O=C=C1CCNCN1>>C=NC(=C=O)CCN  9.0 ± 0.6  57.3 ± 0.6
O=C=C1CCNCN1>>C=NCCC(N)=C=O  10.8 ± 0.6  64.7 ± 0.6
O=C=C1CCNCN1>>C=CC(=C=O)NCN  8.7 ± 0.6  73.9 ± 0.6
CC1=C=N[C@H](O)[C@H](C)O1>>C[C@@H](C#N)O[C@@H](C)C=O  -43.3 ± 0.6  19.3 ± 0.6
CC1=C=N[C@H](O)[C@H](C)O1>>C/C=C\O.CC(=O)C#N  -28.7 ± 0.6  25.4 ± 0.6
CC1=C=N[C@H](O)[C@H](C)O1>>CC#C/N=C\O.CC=O  -7.0 ± 0.6  33.0 ± 0.6
C=C(C=C=CN)OC>>COC1=C/C(=C/N)C1  -6.1 ± 0.6  37.9 ± 0.6
C=C(C=C=CN)OC>>C=C(/C=C\[C]N)OC  18.1 ± 0.6  54.1 ± 0.6
C=C(C=C=CN)OC>>C#CC=N.C=COC  27.6 ± 0.6  81.8 ± 0.6
C[C@H]1OC[C@]1(C)[C@H](C)Cl>>C=C[C@](C)(CO)[C@H](C)Cl  -3.6 ± 0.6  64.9 ± 0.6
C[C@H]1OC[C@]1(C)[C@H](C)Cl>>C/C=C(\C)C(C)Cl.C=O  12.8 ± 0.6  66.8 ± 0.6
C[C@H]1OC[C@]1(C)[C@H](C)Cl>>C=C(C)C(C)Cl.CC=O  5.8 ± 0.6  69.1 ± 2.1
CC/C=C(\C)C(C)(O)NC>>CC/C=C(\C)C(C)=O.CN  5.3 ± 0.7  38.2 ± 0.7
CC/C=C(\C)C(C)(O)NC>>CC/C=C(C)/C(C)=N\C.O  9.5 ± 0.7  48.2 ± 0.7
CC/C=C(\C)C(C)(O)NC>>C=C(NC)/C(C)=C/CC.O  10.2 ± 0.7  48.8 ± 0.7
CC/C=C(\C)C(C)(O)NC>>C.C=CC(=C)C(C)(O)NC  20.1 ± 0.7  83.5 ± 2.1
CC/C=C(\C)C(C)(O)NC>>C.CC/C=C(\C)C(=O)NC  -9.8 ± 0.7  84.7 ± 0.7
CC/C=C(\C)C(C)(O)NC>>C.CC/C=C(C)/C(O)=N/C  4.0 ± 0.7  86.7 ± 0.7
CC/C=C(\C)C(C)(O)NC>>CC[C@H]1CN[C@](C)(O)[C@@H]1C  -20.1 ± 0.7  96.3 ± 0.7
CC[C@H]1C[Si@@]1(NC)[C@](C)(F)Cl>>CC[C@H]1C[Si@](Cl)(NC)[C@@]1(C)F  -51.7 ± 0.8  27.8 ± 0.8
CC[C@H]1C[Si@@]1(NC)[C@](C)(F)Cl>>CC[C@H]1C[Si@](F)(NC)[C@]1(C)Cl  -70.0 ± 0.8  28.4 ± 0.8
CC[C@H]1C[Si@@]1(NC)[C@](C)(F)Cl>>C/C=C/[Si@](C)(NC)[C@](C)(F)Cl  -25.7 ± 0.8  56.7 ± 2.1
CC(F)(Cl)C=C=C=N>>C/C(F)=C\C(Cl)=C=N  -9.2 ± 0.6  49.2 ± 2.1
CC(F)(Cl)C=C=C=N>>C=C(F)C=C=C=N.Cl  17.1 ± 0.6  52.4 ± 0.6
CC(F)(Cl)C=C=C=N>>CC1(Cl)C=C1C(=N)F  1.5 ± 0.6  63.5 ± 2.1
CC(F)(Cl)C=C=C=N>>C=C(Cl)C=C=C=N.F  12.8 ± 0.6  63.6 ± 0.6
CC(F)(Cl)C=C=C=N>>C[C@]1(Cl)C(=C=N)[C@@H]1F  8.4 ± 0.6  64.3 ± 2.1
CC(F)(Cl)C=C=C=N>>C#CC=N.C=C(F)Cl  26.4 ± 0.6  65.1 ± 0.6
CC(F)(Cl)C=C=C=N>>CC(F)(Cl)/C=C/C#N  -38.6 ± 0.6  70.6 ± 0.6
CC(F)(Cl)C=C=C=N>>CC(Cl)=C=C=C=N.F  20.2 ± 0.6  73.5 ± 0.6
CC(F)(Cl)C=C=C=N>>CC(F)(Cl)/C=C1/[C]N1  41.8 ± 0.6  78.7 ± 0.7
C=C(C)[C@H](Br)[C@](C)(O)ON>>C=C(C)C(Br)C(C)=O.NO  11.4 ± 0.7  48.6 ± 0.7
C=C(C)[C@H](Br)[C@](C)(O)ON>>CC1(C)NO[C@@](C)(O)[C@H]1Br  -15.7 ± 0.7  51.5 ± 0.7
C=C(C)[C@H](Br)[C@](C)(O)ON>>CC1(C)O[C@](C)(ON)[C@H]1Br  1.5 ± 0.7  63.5 ± 0.8
C=C(C)[C@H](Br)[C@](C)(O)ON>>C=C(C)CBr.CC(=O)ON  -1.8 ± 0.7  73.4 ± 0.7
C=C(C)[C@H](Br)[C@](C)(O)ON>>C.C=C(C)C(Br)C(=O)ON  0.8 ± 0.7  83.4 ± 0.7
C=C=NOC(=C)C(C)Cl>>C=C(OCC#N)C(C)Cl  -55.0 ± 0.6  12.9 ± 2.1
C=C=NOC(=C)C(C)Cl>>C=C=NOC(=C)C=C.Cl  16.7 ± 0.6  56.7 ± 0.6
CO[C@]1(C)O[C@H]1C>>COC(C)C(C)=O  -18.0 ± 0.3  56.0 ± 0.3
CO[C@]1(C)O[C@H]1C>>C=CC(C)(O)OC  -9.9 ± 0.3  61.5 ± 0.3